Calculated relative energies of isomers, kcal/mol (gas phase, electronic energies; best shapes found; from a machine-learned potential, ±0.6 kcal/mol)

isomer,energy
Nc1ccc(/C=C/C(O)Cl)cc1,0
NC1=CC/C(=C\C=C(/O)Cl)C=C1,27
N=C1C=CC(/C=C/C(O)Cl)=CC1,28

isomer,energy
CO/C=C/CC(=O)F,0
C/C=C(/OC)C(=O)F,2
COC1=CCC1(O)F,24
C=C/C(OC)=C(\O)F,30
CO[C@@]12CC[C@]1(F)O2,42

isomer,energy
CCC1(O[SiH2]O)CC1,0
C/C=C(\C)O[SiH2]OC,2
C=C(C)CO[SiH2]OC,8
CO[SiH2]OC1(C)CC1,13
CO[SiH2]CCC(C)=O,18

isomer,energy
C=CC(O)OC(F)(F)F,0
C[C@@H]1O[C@@H]1OC(F)(F)F,11
O[C@@H]1C[C@H]1OC(F)(F)F,14

isomer,energy
C/N=C(/OC)C(C)C(O)=S,0
C=CC(C=S)(OC)N(C)O,67
CO[C@@]1(N(C)O)C(=S)[C@H]1C,78

isomer,energy
C=C(C)[C@H](Br)[C@@H](C)Cl,0
C[C@@H](Cl)[C@@H]1C[C@@]1(C)Br,8
C[C@@H]1[C@H](Br)[C@H]1[C@@H](C)Cl,9
C[C@@]1(Br)C[C@H]1CCCl,11

isomer,energy
C[C@@H]1CN(C)[C@@H](ON)O1,0
C=CCN(O)C(C)ON,47
C[C@@H]1CN([C@@H](C)ON)O1,50

isomer,energy
NC(=O)C1(F)C(=O)N1CF,0
Nc1on(CF)c(=O)c1F,16
NC(=O)/C(F)=C1/ON1CF,47
NC1O/[N+](=C/F)C([O-])=C1F,65

isomer,energy
C=CC1SC(=N)CC1=C,0
C=C(C)/C=C/CN=C=S,0
C=C/C=C(/C)CN=C=S,1
C=C(C)/C=C\CN=C=S,4
C=CC(SC#N)C(=C)C,8
C=C[C@@H]1C[C@]1(C)N=C=S,8

isomer,energy
C[C@@H]1C[C@H](N)[C@@](C)(N)N1,0
CC(=N)NC(C)CCN,4
CC(=N)[C@@H](N)C[C@@H](C)N,8
C=CCC(N)C(C)(N)N,14
C[C@H](N)N[C@H](C)CC=N,16
C[C@@H]1C[C-](N)[C@@](C)(N)[NH2+]1,66